Computed reactions, easiest found (gas phase, no zero-point energy; reactants and products apart; closed-shell steps only)

**NCC(F)C[SiH3]**
→ FC1CN[SiH2]C1.[H][H]: activation energy 50.5 ± 0.5 kcal/mol   reaction energy 0.8 ± 0.4 kcal/mol
→ F.NC/C=C/[SiH3]: activation energy 55.2 ± 0.4 kcal/mol   reaction energy 15.0 ± 0.4 kcal/mol
→ CC(F)CN[SiH3]: activation energy 57.6 ± 0.4 kcal/mol   reaction energy -13.2 ± 0.4 kcal/mol
→ F.N/C=C\C[SiH3]: activation energy 59.0 ± 0.4 kcal/mol   reaction energy 9.9 ± 0.4 kcal/mol
→ [NH3+]C[C-](F)C[SiH3]: activation energy 72.2 ± 0.4 kcal/mol   reaction energy 69.5 ± 0.4 kcal/mol

---

**C=C(C)C1=C(CCO)C1**
→ C=C(C)C1CC1=C.C=O: activation energy 45.1 ± 0.4 kcal/mol   reaction energy 13.5 ± 0.4 kcal/mol
→ CC(C)=C1C/C1=C\CO: activation energy 46.7 ± 0.4 kcal/mol   reaction energy -1.9 ± 0.4 kcal/mol
→ C=CC1=C(C(=C)C)C1.O: activation energy 64.9 ± 0.4 kcal/mol   reaction energy 8.5 ± 0.4 kcal/mol
→ CC(C)=C1C=C1CCO: activation energy 68.2 ± 0.4 kcal/mol   reaction energy 9.1 ± 0.4 kcal/mol
→ C=C(C)C(=C)/C=C/CO: activation energy 69.5 ± 0.4 kcal/mol   reaction energy -25.6 ± 0.4 kcal/mol
→ CC1=C2CC2CCOC1: activation energy 72.8 ± 0.4 kcal/mol   reaction energy -12.7 ± 0.4 kcal/mol
→ C=C(C)C1=C(C)C1.C=O: activation energy 95.3 ± 0.4 kcal/mol   reaction energy 19.0 ± 0.4 kcal/mol

---

**CSC1CCC=C(C=O)O1**
→ CS/C=C/C/C=C(\O)C=O: activation energy 65.3 ± 0.7 kcal/mol   reaction energy 9.4 ± 0.7 kcal/mol
→ CS/C=C/CCC(=O)C=O: activation energy 67.2 ± 0.7 kcal/mol   reaction energy 8.6 ± 0.7 kcal/mol
→ CO/C(C=O)=C\CCC=S: activation energy 82.0 ± 0.7 kcal/mol   reaction energy 25.6 ± 0.7 kcal/mol
→ CSC1CC=C/C(=C\O)O1: activation energy 84.0 ± 0.7 kcal/mol   reaction energy 12.2 ± 0.7 kcal/mol

---

**C#CC(S)N=N.Oc1co[nH]os1**
→ N=N[C@@H](S)/C=C/[C@H]1ONOSC1=O: activation energy 16.6 ± 1.0 kcal/mol   reaction energy -58.3 ± 0.9 kcal/mol
→ C#C/C(S)=N/NC1(O)CONOS1: activation energy 33.3 ± 0.9 kcal/mol   reaction energy -39.7 ± 0.9 kcal/mol